Calculated start, saddle point and product (gas phase, no zero-point energy; ±0.03 eV)

C=C(C)CSCCC#N → C=C(C)C.N#CCC=S

20
reactant, positions in Å
C 1.103 -0.234 -0.694
S -0.388 0.241 -1.622
C -1.638 -0.009 -0.348
C 1.399 0.688 0.449
C 1.850 2.072 0.096
C 1.247 0.277 1.711
C -1.964 -1.478 -0.074
C -2.558 -2.140 -1.235
N -3.051 -2.650 -2.147
H 1.012 -1.265 -0.355
H 1.897 -0.199 -1.441
H -2.525 0.514 -0.702
H -1.307 0.466 0.574
H 2.014 2.673 0.988
H 2.781 2.035 -0.473
H 1.110 2.567 -0.532
H 1.452 0.937 2.544
H 0.931 -0.731 1.938
H -1.064 -2.021 0.212
H -2.666 -1.553 0.757

20
transition state, 1.86 eV above the reactant
C 1.439 -0.264 -0.880
S -0.539 0.152 -1.656
C -1.513 -0.059 -0.311
C 1.456 0.621 0.198
C 1.908 2.039 0.013
C 0.673 0.245 1.326
C -1.965 -1.442 0.114
C -2.873 -2.068 -0.852
N -3.588 -2.559 -1.616
H 1.337 -1.322 -0.681
H 2.002 -0.024 -1.774
H -2.159 0.769 -0.040
H -0.456 0.258 0.805
H 1.412 2.707 0.715
H 2.983 2.118 0.184
H 1.702 2.387 -0.999
H 0.657 0.926 2.171
H 0.733 -0.800 1.623
H -1.099 -2.097 0.228
H -2.472 -1.397 1.079

20
product, 0.93 eV relative to the reactant
C 2.391 -0.271 -0.395
S -0.638 0.026 -2.065
C -1.809 -0.222 -0.993
C 1.699 0.603 0.339
C 1.749 2.079 0.087
C 0.803 0.165 1.457
C -2.254 -1.586 -0.531
C -3.714 -1.686 -0.490
N -4.869 -1.730 -0.466
H 2.334 -1.334 -0.205
H 3.031 0.058 -1.203
H -2.320 0.614 -0.519
H -0.224 0.498 1.275
H 0.757 2.453 -0.173
H 2.070 2.613 0.983
H 2.431 2.322 -0.725
H 1.113 0.616 2.401
H 0.805 -0.917 1.573
H -1.845 -2.356 -1.182
H -1.874 -1.757 0.479

Changing bonds at start, saddle and product (Å; atoms numbered as listed): C1–S2 1.82, 2.16, 3.47; C3–H13 1.09, 1.57, 2.86; C6–H13 2.80, 1.24, 1.09


C1COC2=NOCN2C1 → C=CCN1CONC1=O

17
reactant, positions in Å
C 1.209 0.696 -0.810
C 1.827 0.082 0.424
O 1.205 -1.182 0.695
C -0.128 -1.140 0.679
N -0.847 -2.161 0.971
O -2.198 -1.649 0.933
C -2.162 -0.453 0.193
N -0.809 0.036 0.406
C -0.265 0.992 -0.552
H 1.735 1.610 -1.081
H 1.318 -0.012 -1.631
H 2.879 -0.150 0.285
H 1.714 0.730 1.296
H -2.326 -0.639 -0.884
H -2.924 0.219 0.582
H -0.391 1.998 -0.150
H -0.835 0.934 -1.485

17
transition state, 2.67 eV above the reactant
C 0.993 0.256 -0.781
C 2.088 0.279 0.096
O 0.819 -0.680 1.730
C -0.213 -0.771 1.063
N -0.419 -1.775 0.166
O -1.602 -1.493 -0.527
C -2.149 -0.307 0.105
N -1.033 0.360 0.707
C -0.189 1.103 -0.313
H 1.194 0.163 -1.846
H 0.579 -0.916 -0.615
H 2.968 -0.317 -0.105
H 2.131 0.959 0.930
H -2.652 0.290 -0.649
H -2.844 -0.631 0.881
H 0.173 2.007 0.169
H -0.840 1.382 -1.138

17
product, -0.21 eV relative to the reactant
C 0.717 1.492 -0.857
C 1.913 2.064 -0.739
O 0.435 -1.136 2.259
C -0.217 -1.292 1.254
N -1.069 -2.392 1.001
O -1.356 -2.350 -0.410
C -1.403 -0.963 -0.658
N -0.347 -0.452 0.184
C -0.059 0.964 0.309
H 0.258 1.406 -1.836
H -0.616 -3.279 1.173
H 2.440 2.450 -1.599
H 2.391 2.161 0.226
H -1.215 -0.809 -1.717
H -2.378 -0.546 -0.369
H 0.511 1.079 1.230
H -1.001 1.512 0.419

Changing bonds at start, saddle and product (Å; atoms numbered as listed): C1–H11 1.09, 1.25, 5.35; C2–O3 1.43, 2.28, 4.63; N5–H11 4.01, 1.53, 1.01